Calculated reaction energies (electronic energies, gas phase; products apart; machine-learned potential, ±0.6 kcal/mol)

From CCC#CC(CCF)OC
  C=O.CCC=C=CCCF   ΔE = 12.2 kcal/mol  (loss of formaldehyde)
  C=CF.CCC=C=COC   ΔE = 26.3 kcal/mol
  CC#CCC.O=CCCF   ΔE = 2.8 kcal/mol

* * *

From C[C@@H]1C=CO[C@H](C)N1
  C/C=C/C=O.CC=N   ΔE = 21.5 kcal/mol  (retro-[4+2] cycloaddition)
  C/C=N/C(C)CC=O   ΔE = 3.0 kcal/mol
  C=C/C=C\OC(C)N   ΔE = 14.3 kcal/mol